Lowest calculated barriers found (gas phase, electronic energies; reactants and products apart; closed-shell steps only; machine-learned potential)

Reactant: COC(C)(F)P(C)C(O)O
Product: C=C(OC)P(C)C(O)O.F
Barrier: 43.1 ± 0.7 kcal/mol
Reaction energy: 17.7 ± 0.7 kcal/mol

Reactant: COC(C)(F)P(C)C(O)O
Product: COC(C)(F)P(C)C=O.O
Barrier: 43.3 ± 0.7 kcal/mol
Reaction energy: 10.5 ± 0.7 kcal/mol

Reactant: COC(C)(F)P(C)C(O)O
Product: COC(C)(F)P(C)(O)=CO
Barrier: 65.1 ± 0.8 kcal/mol
Reaction energy: 18.8 ± 0.7 kcal/mol

Reactant: COC(C)(F)P(C)C(O)O
Product: COC(C)(F)PC.O=CO
Barrier: 65.9 ± 0.7 kcal/mol
Reaction energy: 2.1 ± 0.7 kcal/mol

Reactant: COC(C)(F)P(C)C(O)O
Product: C=C(F)P(C)C(O)O.CO
Barrier: 76.6 ± 0.7 kcal/mol
Reaction energy: 26.2 ± 0.7 kcal/mol

Reactant: COC(C)(F)P(C)C(O)O
Product: CC(=O)P(C)C(O)O.CF
Barrier: 80.3 ± 0.8 kcal/mol
Reaction energy: 8.0 ± 0.7 kcal/mol

Reactant: Clc1nc[nH]n1.SC1(S)CNC1
Product: Cl.SC1(S)CN(c2nc[nH]n2)C1
Barrier: 26.3 ± 0.9 kcal/mol
Reaction energy: -14.2 ± 0.8 kcal/mol

Reactant: Clc1nc[nH]n1.SC1(S)CNC1
Product: SC1(SC2N=C(Cl)NN2)CNC1
Barrier: 44.3 ± 0.8 kcal/mol
Reaction energy: 13.0 ± 0.8 kcal/mol

Reactant: Clc1nc[nH]n1.SC1(S)CNC1
Product: SC1(S)CN(C2NN=C(Cl)N2)C1
Barrier: 47.1 ± 0.8 kcal/mol
Reaction energy: 5.5 ± 0.8 kcal/mol

Reactant: Clc1nc[nH]n1.SC1(S)CNC1
Product: SC1(S)CN(C2N=C(Cl)[N-][NH2+]2)C1
Barrier: 52.4 ± 0.8 kcal/mol
Reaction energy: 23.2 ± 0.8 kcal/mol

Reactant: CC1=C[OH+][BH2-]C1N
Product: C[C@]1(C=[OH+])[BH2-][C@H]1N
Barrier: 6.6 ± 0.5 kcal/mol
Reaction energy: -2.8 ± 0.5 kcal/mol

Reactant: CC1=C[OH+][BH2-]C1N
Product: BO/C=C(/C)CN
Barrier: 48.2 ± 0.5 kcal/mol
Reaction energy: -25.3 ± 0.5 kcal/mol

Reactant: CC1=C[OH+][BH2-]C1N
Product: C#CC.[NH2+]=C[BH2-]O
Barrier: 49.3 ± 0.5 kcal/mol
Reaction energy: 19.6 ± 0.5 kcal/mol

Reactant: CC1=C[OH+][BH2-]C1N
Product: C[C@]12CO[BH2-][C@H]1[NH2+]2
Barrier: 55.6 ± 0.5 kcal/mol
Reaction energy: -1.7 ± 0.5 kcal/mol

Reactant: CC1=C[OH+][BH2-]C1N
Product: C[C@H]1C=[O+][BH2-][C@H]1N
Barrier: 57.1 ± 0.5 kcal/mol
Reaction energy: -13.3 ± 0.5 kcal/mol

Reactant: CC1=C[OH+][BH2-]C1N
Product: C[C@]12C[OH+][BH2-][C@H]1N2
Barrier: 67.8 ± 0.5 kcal/mol
Reaction energy: 7.9 ± 0.5 kcal/mol

Reactant: C[C@H]1[C@H]2[C@H](F)[C@]21N
Product: C/C=C\C(F)[C]N
Barrier: 28.9 ± 0.5 kcal/mol
Reaction energy: 2.4 ± 0.5 kcal/mol

Reactant: C[C@H]1[C@H]2[C@H](F)[C@]21N
Product: C/C=C/C(N)=C/F
Barrier: 38.4 ± 0.5 kcal/mol
Reaction energy: -32.1 ± 0.5 kcal/mol

Reactant: C[C@H]1[C@H]2[C@H](F)[C@]21N
Product: C/C=C(N)\C=C/F
Barrier: 42.5 ± 0.5 kcal/mol
Reaction energy: -29.2 ± 0.5 kcal/mol

Reactant: C[C@H]1[C@H]2[C@H](F)[C@]21N
Product: C[C@H]1C[C@H](F)C1=N
Barrier: 78.6 ± 0.5 kcal/mol
Reaction energy: -27.5 ± 0.5 kcal/mol

Reactant: CNCC1=C(C=O)OC1
Product: C=C(CNC)C(=O)C=O
Barrier: 28.3 ± 0.6 kcal/mol
Reaction energy: -23.1 ± 0.6 kcal/mol

Reactant: CNCC1=C(C=O)OC1
Product: C[NH+]1CC(=C([O-])C=O)C1
Barrier: 36.7 ± 0.6 kcal/mol
Reaction energy: 15.7 ± 0.7 kcal/mol

Reactant: CNCC1=C(C=O)OC1
Product: CN/C=C1/CO/C1=C/O
Barrier: 44.3 ± 0.6 kcal/mol
Reaction energy: 0.0 ± 0.6 kcal/mol

Reactant: CNCC1=C(C=O)OC1
Product: CN1CC2=C(OC2)C1O
Barrier: 49.3 ± 0.6 kcal/mol
Reaction energy: 14.0 ± 0.6 kcal/mol

Reactant: C=C(P1OO1)C(C)(C)CC
Product: C=C(P(=O)=O)C(C)(C)CC
Barrier: 19.9 ± 2.2 kcal/mol
Reaction energy: -93.8 ± 0.7 kcal/mol

Reactant: C/C=C(/N)C(C)/C=N/C
Product: C=C[C@@]1(N)[C@@H](C)[C@H]1NC
Barrier: 45.6 ± 0.6 kcal/mol
Reaction energy: 16.5 ± 0.6 kcal/mol

Reactant: C/C=C(/N)C(C)/C=N/C
Product: C/C=C1/N[C@H](NC)[C@H]1C
Barrier: 49.2 ± 0.6 kcal/mol
Reaction energy: 9.7 ± 0.6 kcal/mol

Reactant: C/C=C(/N)C(C)/C=N/C
Product: C/C=C/NC.CC=C=N
Barrier: 53.1 ± 0.6 kcal/mol
Reaction energy: 34.3 ± 0.6 kcal/mol

Reactant: C/C=C(/N)C(C)/C=N/C
Product: C=N[C@H]1[C@@H](C)[C@@]1(N)CC
Barrier: 56.4 ± 0.7 kcal/mol
Reaction energy: 10.9 ± 0.6 kcal/mol

Reactant: C/C=C(/N)C(C)/C=N/C
Product: CCC(=N)C(C)/C=N/C
Barrier: 64.6 ± 0.6 kcal/mol
Reaction energy: -3.9 ± 0.6 kcal/mol

Reactant: C/C=C(/N)C(C)/C=N/C
Product: CC1=CN(C)[C@H](C)[C@H]1N
Barrier: 71.9 ± 0.7 kcal/mol
Reaction energy: -8.7 ± 0.6 kcal/mol

Reactant: CC[C@]1(C)C=CC[C@H]1F
Product: CCC1(C)C=CC=C1.F
Barrier: 58.2 ± 0.6 kcal/mol
Reaction energy: 10.8 ± 0.6 kcal/mol

Reactant: CC[C@]1(C)C=CC[C@H]1F
Product: C=C.CC1=CCCC1F
Barrier: 58.9 ± 0.6 kcal/mol
Reaction energy: 23.9 ± 0.6 kcal/mol

Reactant: CC[C@]1(C)C=CC[C@H]1F
Product: C.CCC1=CC=CC1F
Barrier: 77.4 ± 0.6 kcal/mol
Reaction energy: 20.9 ± 0.6 kcal/mol

Reactant: CC[C@]1(C)C=CC[C@H]1F
Product: CC[C@]12C[C@H]1CC[C@H]2F
Barrier: 85.7 ± 0.6 kcal/mol
Reaction energy: 4.6 ± 0.6 kcal/mol